Easiest reactions found, calculated (electronic energies, gas phase; closed-shell steps only)

product, reaction energy, barrier (kcal/mol)

CC1CSCC1=O
CC1=C([O-])C[SH+]C1	60 ± 1	64 ± 1  (hydrogen shift)
C[C@@H]1CS[C@H]2O[C@@H]12	24 ± 1	68 ± 1
CC1CSC=C1O	11 ± 1	73 ± 1  ([1,3] hydrogen shift)
C=C(C)C(=O)CS	17 ± 1	74 ± 2
CC1=C(O)CSC1	9 ± 1	76 ± 1  ([1,3] hydrogen shift)
CSCC(C)=C=O	24 ± 1	85 ± 1